Substituent effects on [R]CN=C=N with hydrogen bromide (addition), computed (electronic energies, gas phase; relative to separate molecules; lowest routes found; from a machine-learned potential, ±0.03 eV)

R = carboxymethyl: Br.N=C=NCCC(=O)O → N=C(Br)NCCC(=O)O

barrier, reaction energy (eV)
R = tert-butyl, 0.35, -0.89
R = dihydroxyboryl, 0.61, -0.99
R = silyl, 0.45, -0.87
R = cyclobutyl, 0.37, -0.90
R = isopropenyl, 0.34, -0.91
R = methylthio, 0.49, -0.87
R = isopropyl, 0.37, -0.91
R = carboxymethyl, 0.35, -0.97
R = difluoromethyl, 0.60, -0.86
R = vinyl, 0.43, -0.91
R = allyl, 0.45, -0.89
R = dimethylphosphino, 0.36, -0.90
R = acetoxy, 0.39, -0.98
R = acetyl, 0.58, -0.91
R = formyl, 0.53, -0.89